[1,5] hydrogen shift, calculated barrier (electronic energies, gas phase; closed-shell steps only)

(barrier; kJ/mol)
C=CC#CCN(C)N → C=C=C=[C-]C[NH+](C)N: 276 ± 2
O=NC1=C(O)C1 → O=C1C/C1=N/O: 51 ± 2
CC[SiH2]C(N=O)NC → C=[NH+]C([N-]O)[SiH2]CC: 187 ± 9
CCCP(C#C/N=C\O)#[N+][S-] → CCCP(C=C=NC=O)#[N+][S-]: 131 ± 9
CC(=O)C(=C=N)C=N → C/C(O)=C(/C#N)C=N: 115 ± 2
CC/C(S)=C(/C)C#N → CCC(=S)C(C)=C=N: 318 ± 3